[1,3] hydrogen shift, calculated (electronic energies, gas phase; closed-shell steps only; ±0.5 kcal/mol)

(reaction energy; kcal/mol)
C/C(CC(=N)O)=N\S>>C/C(CC(N)=O)=N\S  -12.3
C=C(NN)OP(O)C[SiH2]S>>C/C(=N/N)OP(O)C[SiH2]S  -15.5
C=COC(/C=C/CC)CC(C)=O>>C=COC(/C=C/CC)/C=C(\C)O  11.7
C=COC(C=C)CC(=O)O>>C=COC(C=C)C=C(O)O  25.0
CCCC1CCC1=C=O>>CCCC1CC=C1C=O  -1.9
C[C@@]12N[C@@H]1C2=O>>CC12NC1=C2O  31.3